Computed reactant, transition state and product (electronic energies, gas phase; machine-learned potential, ±2 kJ/mol)

C[C@@H]1C[C@@H](F)CO1 → C=CCC(F)CO

Reactant (Å):
C 0.93 1.93 0.12
C 0.22 0.69 -0.36
C -0.85 0.14 0.57
C -0.96 -1.29 0.10
F -1.83 -1.33 -1.00
C 0.45 -1.61 -0.37
O 1.16 -0.38 -0.44
H 1.73 2.21 -0.57
H 1.37 1.75 1.10
H 0.23 2.76 0.19
H -0.21 0.86 -1.35
H -0.48 0.16 1.60
H -1.80 0.67 0.52
H -1.36 -1.99 0.83
H 0.41 -2.10 -1.34
H 0.97 -2.27 0.34

Transition state (Å), 285 kJ/mol above it:
C 0.99 1.80 0.22
C -0.01 1.06 -0.46
C -1.06 0.30 0.30
C -0.96 -1.18 -0.01
F -1.49 -1.41 -1.28
C 0.53 -1.50 -0.04
O 1.14 -0.44 -0.73
H 1.51 2.58 -0.32
H 1.55 0.54 -0.05
H 0.86 1.95 1.28
H -0.19 1.21 -1.51
H -0.92 0.45 1.37
H -2.05 0.67 0.03
H -1.52 -1.80 0.69
H 0.71 -2.46 -0.53
H 0.89 -1.57 1.00

Product (Å), at +59 kJ/mol:
C 0.63 2.20 0.23
C -0.21 1.35 -0.35
C -1.01 0.32 0.38
C -0.80 -1.11 -0.10
F -1.20 -1.18 -1.43
C 0.61 -1.65 0.02
O 1.57 -0.98 -0.77
H 1.17 2.94 -0.34
H 1.59 -0.06 -0.50
H 0.78 2.19 1.30
H -0.35 1.39 -1.43
H -0.78 0.36 1.45
H -2.07 0.54 0.27
H -1.46 -1.77 0.46
H 0.61 -2.68 -0.32
H 0.88 -1.64 1.08

Bond lengths, start to saddle to product (Å; atoms in order): C1-H9 1.09, 1.41, 2.57; C2-O7 1.43, 1.91, 2.97; O7-H9 2.64, 1.27, 0.96